Calculated reactions, lowest barriers found (gas phase, no zero-point energy; reactants and products apart)

Reactant: N/N=C1\N=NO1.O=CC1=C(Cl)C1
Product: N/N=C1\N=[N+](C2(Cl)C/C2=C\[O-])O1
Barrier: 25 ± 2 kcal/mol
Reaction energy: 12 ± 2 kcal/mol


Reactant: CSC(C)OC(F)=C=S
Product: C=CSC.O=C(F)C=S
Barrier: 26 ± 1 kcal/mol
Reaction energy: -16 ± 1 kcal/mol

Reactant: CSC(C)OC(F)=C=S
Product: C/[S+]=C(\C)O/C(F)=C/[S-]
Barrier: 35 ± 2 kcal/mol
Reaction energy: 16 ± 2 kcal/mol

Reactant: CSC(C)OC(F)=C=S
Product: C=[S+]C(C)O/C(F)=C/[S-]
Barrier: 39 ± 2 kcal/mol
Reaction energy: 24 ± 2 kcal/mol

Reactant: CSC(C)OC(F)=C=S
Product: CSC(C)C(=S)C(=O)F
Barrier: 41 ± 2 kcal/mol
Reaction energy: -46 ± 1 kcal/mol

Reactant: CSC(C)OC(F)=C=S
Product: CSC(C)=O.FC#CS
Barrier: 48 ± 1 kcal/mol
Reaction energy: 16 ± 1 kcal/mol


Reactant: CC/C(OO)=C(/N)C(C)=N
Product: CCC(=O)C(=N)C(C)=N.O
Barrier: 3 ± 1 kcal/mol
Reaction energy: -58 ± 1 kcal/mol